Isomers, calculated energies in kcal/mol (gas phase, no zero-point energy; best shapes found; from a machine-learned potential, ±0.6 kcal/mol)

| isomer | energy |
|---|---|
| N=C/C=C/CO | 0.0 |
| OCC1C=CN1 | 18.0 |
| C1O[C@H]2CN[C@@H]12 | 28.2 |

---

| isomer | energy |
|---|---|
| CC/C(F)=C(/O)C=O | 0.0 |
| CCC1(F)OCC1=O | 4.7 |
| CCC1(F)OC=C1O | 24.1 |

---

| isomer | energy |
|---|---|
| C=C/C=C(/C=O)CC(=O)O | 0.0 |
| C=C/C=C1\CC(=O)OC1O | 0.7 |
| C=C[C@H]1OC(=O)C[C@H]1C=O | 2.2 |
| C=C(C=O)/C=C\CC(=O)O | 5.0 |
| C/C=C\C(C=O)=C\C(=O)O | 5.0 |
| CC1C=C(C=O)C=C(O)O1 | 9.4 |

---

| isomer | energy |
|---|---|
| C=N/C(C)=C/C=C/C | 0.0 |
| C=CC=C=C(C)NC | 17.1 |
| C=N/C(C)=C1\CC1C | 20.3 |
| C/N=C(/C)C1=CC1C | 31.8 |

---

| isomer | energy |
|---|---|
| C=C(C#N)/C(F)=N\N=C=S | 0.0 |
| C=C1C2=C(F)N=NC(=S)N12 | 65.9 |
| FC1=[N+]=N/C([S-])=N/CC#C1 | 88.3 |
| FC1=C=C2CN2C(=S)N=N1 | 93.4 |

---

| isomer | energy |
|---|---|
| C/C=C/C(=C\C)C(N)=O | 0.0 |
| C=C/C=C(/CC)C(N)=O | 1.0 |
| CCC1(C(N)=O)C=CC1 | 12.3 |
| CCC1=C(N)OCC=C1 | 12.5 |
| CC[C@]12C=CC[C@@]1(N)O2 | 21.7 |
| CCC1=C([O-])[NH2+]CC=C1 | 23.9 |